Calculated reaction energies (gas phase, no zero-point energy; relative to separate molecules; from a machine-learned potential, ±0.8 kcal/mol)

**C#CC#CSC.CC(=O)C(C)=O**
→ CSC1=C=C=COC1(C)C(C)=O: ΔE = 14 kcal/mol  ([4+2] cycloaddition)
→ CSC1=C=C=CC(C)(C(C)=O)O1: ΔE = 12 kcal/mol  ([4+2] cycloaddition)
→ C#C/C=C(/OC(=C)C(C)=O)SC: ΔE = -16 kcal/mol  (addition)
→ C#CC([C]SC)CC(=O)C(C)=O: ΔE = 14 kcal/mol  (addition)